Calculated relative energies of isomers, kcal/mol (gas phase, no zero-point energy; best shapes found; from a machine-learned potential, ±0.6 kcal/mol)

| isomer | energy |
|---|---|
| COC[SiH](C)COC=O | 0.0 |
| CO[C@@H]1[C@@H](O)OC[Si@H]1C | 6.0 |
| CO[C@H](C=O)[Si@H](C)CO | 9.1 |